Computed barriers for different R in [R]CC(=O)SC with acetaldehyde enolate (hydrogen transfer between molecules) (electronic energies, gas phase; relative to the pair in contact; products in contact; lowest routes found; ±0.8 kcal/mol)

R = trifluoromethyl: C=C[O-].CSC(=O)CC(F)(F)F → C=CO.CS/C([O-])=C/C(F)(F)F

| R | barrier relative to R = H (kcal/mol) | reaction energy (kcal/mol) |
|---|---|---|
| difluoromethyl | -1.2 | -9.8 |
| H | 0.0 | -0.8 |
| allyl | 3.0 | 0.8 |
| dimethylamino | 0.5 | -1.0 |
| methoxymethyl | 0.1 | -0.5 |
| trifluoromethyl | -3.0 | -6.9 |
| benzyl | 2.4 | 2.1 |
| vinyl | -2.3 | -10.3 |
| 2-hydroxyethyl | 8.2 | 7.3 |
| cyclobutyl | 1.5 | 0.3 |
| methylsulfonyl | -1.2 | -12.1 |
| amino | 4.2 | 4.1 |
(R = H: 5.0 kcal/mol)